Isomers by computed energy, kcal/mol (electronic energies, gas phase; best shapes found; from a machine-learned potential, ±0.6 kcal/mol)

CC1=C(Br)OC(C)C1=O < CC(=O)C(Br)C(C)=C=O < C=CC(O)(Br)C(C)=C=O < CC1=C(O)C[C@@H]2O[C@]12Br < C=CO/C(Br)=C(/C)C=O < CC(=C=O)[C@@]1(Br)O[C@H]1C < CC#COC(C)C(=O)Br
0.0, 10.3, 24.6, 24.7, 31.8, 34.5, 45.8

C[C@@H](F)[C@H](F)CC(N)=O < C[C@@H](F)[C@H](F)C(=N)CO < C[C@@H](F)[C@H](F)[C@@]1(N)CO1 < C[C@@H](F)[C@H](F)[C@@]1(N)[CH-][OH+]1
0.0, 27.9, 41.3, 102.8